[R]c1ccc[nH]1 with silane (addition): calculated barriers for 20 substituents R (electronic energies, gas phase; relative to separate molecules; lowest routes found; machine-learned potential, ±0.6 kcal/mol)

R = hydroxymethyl: OCc1ccc[nH]1.[SiH4] → OCC1([SiH3])C=CCN1

| R | barrier relative to R = H (kcal/mol) | reaction energy (kcal/mol) |
|---|---|---|
| acetoxy | -4.2 | -5.8 |
| isopropyl | -2.0 | 3.0 |
| cyclobutyl | -1.9 | 1.9 |
| fluoro | -1.7 | -8.4 |
| 2-hydroxyethyl | -1.4 | 1.4 |
| methyl | -1.2 | 2.1 |
| acetamido | -1.2 | -0.2 |
| dimethylamino | -0.1 | 1.6 |
| H | 0.0 | 2.0 |
| 2-thienyl | 0.1 | 3.8 |
| difluoromethyl | 0.6 | -0.3 |
| hydroxymethyl | 0.8 | 0.4 |
| methoxymethyl | 0.9 | 2.0 |
| vinyl | 1.1 | 5.8 |
| propynyl | 1.4 | 5.5 |
| dimethylphosphino | 1.9 | 4.0 |
| ethynyl | 2.1 | 5.4 |
| dihydroxyboryl | 3.2 | 5.4 |
| methoxycarbonyl | 3.6 | 4.7 |
| methylsulfinyl | 4.0 | -1.9 |
(R = H: 41.3 kcal/mol)